Substituent effects on [R]CC#N with nitronium (addition), computed (gas phase, electronic energies; relative to the pair in contact; closed-shell steps only; lowest routes found; ±3 kJ/mol)

R = chloro: N#CCCl.O=[N+]=O → O=[N+](O)N=C=CCl

barrier, reaction energy (kJ/mol)
- dihydroxyboryl  201  93
- 2-hydroxyethyl  211  89
- methyl  215  109
- chloro  242  142
- cyano  268  152
- trifluoromethyl  271  158